Easiest reactions found, calculated (gas phase, no zero-point energy; products apart; machine-learned potential)

CC/C(F)=C(\C)S

| product | barrier (kcal/mol) | reaction energy (kcal/mol) |
|---|---|---|
| CC[C@]1(F)S[C@@H]1C | 54.3 ± 2.1 | -2.3 ± 0.5 |
| CCC1=C(C)S1.F | 56.4 ± 0.5 | 35.9 ± 0.5 |
| CC=C=C(C)S.F | 70.2 ± 0.5 | 25.9 ± 0.5 |
| C.CCC(F)=C=S | 81.4 ± 0.5 | 32.2 ± 0.5 |

---

C=C=C1OC(=O)OC(C)NS1

| product | barrier (kcal/mol) | reaction energy (kcal/mol) |
|---|---|---|
| C=C=C1OC(C)NS1.O=C=O | 25.8 ± 0.8 | -14.9 ± 0.8 |
| C=CC(=S)OC(=O)OC(C)=N | 48.7 ± 0.8 | -28.8 ± 0.8 |
| C=C1C(=O)OC(C)NSC1=O | 56.5 ± 0.8 | -31.2 ± 0.8 |
| C=C=C(OC=O)SNC(C)=O | 80.8 ± 0.8 | -6.7 ± 0.8 |

---

C=CC[C@](C)(N=S)[C@@H](C)O

| product | barrier (kcal/mol) | reaction energy (kcal/mol) |
|---|---|---|
| C=CCS/N=C(\C)C(C)O | 9.3 ± 2.1 | -22.1 ± 2.1 |
| C=CC/C(C)=N/S.C=CO | 32.8 ± 2.1 | 4.8 ± 2.1 |
| C=CC/C(C)=N/S.CC=O | 33.9 ± 2.1 | -4.5 ± 2.1 |
| C=CC[C@]1(C)NSO[C@@H]1C | 48.8 ± 2.1 | -13.4 ± 2.1 |
| C[C@H]1O[C@H](C)C[C@]1(C)N=S | 55.4 ± 2.1 | -12.5 ± 2.1 |

---

C=C1N[C@H](O)[C@]1(C)C(C)=O

| product | barrier (kcal/mol) | reaction energy (kcal/mol) |
|---|---|---|
| C=C(NC=O)/C(C)=C(/C)O | 28.0 ± 0.7 | -11.2 ± 0.7 |
| C=C(N)C(C)(C=O)C(C)=O | 46.4 ± 0.7 | -7.9 ± 0.7 |
| CC(=N)C(C)(C=O)C(C)=O | 50.1 ± 0.7 | -12.0 ± 0.7 |
| CC(=O)/C(C)=C(\C)NC=O | 56.9 ± 0.7 | -20.6 ± 0.7 |
| C[C@@]1(O)CC2=N[C@H](O)[C@@]21C | 63.5 ± 0.7 | 43.6 ± 0.7 |

---

CCC1=C(O)C1(O)O

| product | barrier (kcal/mol) | reaction energy (kcal/mol) |
|---|---|---|
| CCC([C]O)=C(O)O | 19.8 ± 0.3 | -9.8 ± 0.3 |
| CC/C=C(\O)C(=O)O | 25.2 ± 0.3 | -60.1 ± 0.3 |
| CCC1=C(O)C1=O.O | 38.5 ± 0.3 | -3.1 ± 0.3 |
| CCC(=C=O)C(O)O | 63.2 ± 0.3 | -35.0 ± 0.3 |

---

CSC(C)(CN)OC=O

| product | barrier (kcal/mol) | reaction energy (kcal/mol) |
|---|---|---|
| C=C(CN)SC.O=CO | 40.3 ± 0.6 | 14.0 ± 0.6 |
| CS/C(C)=C\N.O=CO | 49.0 ± 0.6 | 7.4 ± 0.6 |
| CC(=S)CN.COC=O | 86.1 ± 0.7 | 20.8 ± 0.6 |
| C=N.CSC(C)OC=O | 107.7 ± 0.6 | 22.8 ± 0.6 |

---

O[Si@H]1CCCO[C@H]1OS

| product | barrier (kcal/mol) | reaction energy (kcal/mol) |
|---|---|---|
| O[Si]1(OS)CCCOC1 | 30.4 ± 0.7 | -38.4 ± 0.6 |
| O=C[SiH](O)CCCOS | 71.6 ± 0.6 | 3.9 ± 0.6 |
| CCCOC(OS)[SiH]=O | 72.0 ± 0.6 | 38.7 ± 0.6 |
| C=CC[Si@H](O)[C@@H](O)OS | 76.5 ± 0.6 | 7.2 ± 0.6 |

---

CC(/N=C(/F)Br)=C1\CCCN1

| product | barrier (kcal/mol) | reaction energy (kcal/mol) |
|---|---|---|
| CC1=NC(F)(Br)[NH+]2CCC[C-]12 | 23.8 ± 0.8 | 17.4 ± 0.8 |
| C/C(=N/C(F)Br)C1=NCCC1 | 32.3 ± 0.8 | -2.4 ± 0.8 |
| CC1=N[C@](F)(Br)[C@]12CCCN2 | 45.5 ± 0.8 | 4.3 ± 0.8 |

---

CO[C@H](Br)[C@@H](O)C1(Cl)CC1

| product | barrier (kcal/mol) | reaction energy (kcal/mol) |
|---|---|---|
| Br.CO/C=C(/O)C1(Cl)CC1 | 40.0 ± 0.7 | 24.0 ± 0.7 |
| C=C(CCl)[C@H](O)[C@@H](Br)OC | 57.6 ± 0.8 | -7.3 ± 0.7 |
| CC[C@@]1(Cl)O[C@@H]1[C@@H](Br)OC | 74.5 ± 0.7 | 1.9 ± 0.7 |
| CO/C(Br)=C\C1(Cl)CC1.O | 78.7 ± 0.7 | 17.7 ± 0.7 |
| COCBr.O=CC1(Cl)CC1 | 99.2 ± 0.7 | 16.5 ± 0.7 |

---

CC1C=NC(Br)=C1C(Cl)Cl

| product | barrier (kcal/mol) | reaction energy (kcal/mol) |
|---|---|---|
| CC1=C(C(Cl)Cl)C(Br)=NC1 | 23.8 ± 0.7 | -5.2 ± 0.7 |
| CC1=CN=C(Br)C1C(Cl)Cl | 29.8 ± 0.7 | -2.1 ± 0.7 |
| CC1C=C(C(Cl)Cl)C(Br)=N1 | 37.1 ± 0.7 | -3.8 ± 0.7 |
| C[C@H]1/C(=C\Cl)C(Br)=N[C@@H]1Cl | 47.9 ± 0.7 | -5.7 ± 0.7 |
| CC1(C(Cl)Cl)C=CN=C1Br | 48.6 ± 0.7 | -0.9 ± 0.7 |

---

CCO[C@H](C)O[C@@H](C)N

| product | barrier (kcal/mol) | reaction energy (kcal/mol) |
|---|---|---|
| CC=N.CCOC(C)O | 52.7 ± 0.6 | 13.3 ± 0.6 |
| C=CN.CCOC(C)O | 62.6 ± 0.6 | 16.3 ± 0.6 |
| C.CCOC(C)OC=N | 104.2 ± 0.6 | 8.6 ± 0.6 |

---

CNC1(C#COC)CN1O

| product | barrier (kcal/mol) | reaction energy (kcal/mol) |
|---|---|---|
| CNC(=C=COC)CN=O | 21.8 ± 0.7 | -20.6 ± 0.7 |
| C=NC(O)(C#COC)NC | 32.9 ± 0.7 | -45.3 ± 0.7 |
| CNC1(C#COC)C=N1.O | 62.2 ± 0.7 | -13.0 ± 0.7 |
| CNC(C#COC)CN=O | 66.7 ± 0.7 | -5.2 ± 0.7 |